Computed reactions, easiest found (gas phase, electronic energies; products apart; closed-shell steps only)

Reactions of [N-]=[N+]=NC(=O)c1ncccc1O
1. Oc1cccnc1-c1nnno1; Ea = 86 ± 4 kJ/mol, ΔE = 57 ± 4 kJ/mol
2. [O-]C1=C2C(O)=CC=CN2N=[N+]=N1; Ea = 133 ± 4 kJ/mol, ΔE = 109 ± 4 kJ/mol
3. N#N.O=C=Nc1ncccc1O; Ea = 143 ± 4 kJ/mol, ΔE = -230 ± 4 kJ/mol
4. O=C=C1N=CC=CC1=O.[N-]=[N+]=N; Ea = 250 ± 4 kJ/mol, ΔE = 199 ± 4 kJ/mol

Reactions of O=Cc1ncccc1-c1cccs1
1. C1=CC2=C3SC=C[C@H]3[C@H]3O[C@@]23N=C1; Ea = 290 ± 9 kJ/mol, ΔE = 214 ± 4 kJ/mol
2. O=C1[C@H]2C=CSC2=C2C=CC=N[C@@H]12; Ea = 340 ± 9 kJ/mol, ΔE = 124 ± 4 kJ/mol

Reactions of OCCc1cccnc1OC(F)(F)F
1. C=Cc1cccnc1OC(F)(F)F.O; Ea = 291 ± 4 kJ/mol, ΔE = 49 ± 4 kJ/mol
2. C=C1C=CC=NC1OC(F)(F)F.C=O; Ea = 297 ± 4 kJ/mol, ΔE = 221 ± 4 kJ/mol
3. FC(F)(F)OC1=NC=C[C@H]2OCC[C@H]12; Ea = 353 ± 4 kJ/mol, ΔE = 116 ± 4 kJ/mol
4. C=O.Cc1cccnc1OC(F)(F)F; Ea = 392 ± 4 kJ/mol, ΔE = 78 ± 4 kJ/mol
5. FC(F)(F)OC1=C2CCOC2C=CN1; Ea = 399 ± 4 kJ/mol, ΔE = 114 ± 4 kJ/mol

Reactions of C#Cc1cccnc1C(=O)OO
1. O=C=c1ncccc1=C=COO; Ea = 285 ± 4 kJ/mol, ΔE = 186 ± 4 kJ/mol

Reactions of ClCc1ncccc1C1CCC1
1. C=C1N=CC(Cl)C=C1C1CCC1; Ea = 288 ± 4 kJ/mol, ΔE = 109 ± 4 kJ/mol
2. C=C.C=Cc1cccnc1CCl; Ea = 297 ± 9 kJ/mol, ΔE = 88 ± 4 kJ/mol
3. CCC/C=c1\cccn\c1=C\Cl; Ea = 305 ± 4 kJ/mol, ΔE = 79 ± 4 kJ/mol
4. CCC/C=c1\cccn\c1=C/Cl; Ea = 306 ± 4 kJ/mol, ΔE = 80 ± 4 kJ/mol

Reactions of CC(=O)Nc1cccnc1N[N+](=O)[O-]
1. CC(=O)NC1(ON=O)C=CC=NC1=N; Ea = 155 ± 4 kJ/mol, ΔE = 66 ± 4 kJ/mol
2. CC(=O)Nc1cccnc1/N=[N+](\[O-])O; Ea = 172 ± 4 kJ/mol, ΔE = 48 ± 4 kJ/mol
3. CC(=O)Nc1cccn([N+](=O)[O-])c1=N; Ea = 226 ± 4 kJ/mol, ΔE = 116 ± 4 kJ/mol
4. CC(=O)Nc1cccnc1O[N+](=N)[O-]; Ea = 251 ± 4 kJ/mol, ΔE = 57 ± 4 kJ/mol
5. CC(=O)O.[O-][n+]1nc2ncccc2[nH]1; Ea = 316 ± 4 kJ/mol, ΔE = -14 ± 4 kJ/mol

Reactions of O=C(O)Cc1cccnc1CCl
1. C=c1nccc/c1=C/C(=O)O.Cl; Ea = 246 ± 4 kJ/mol, ΔE = 184 ± 4 kJ/mol
2. C=C1C=CC=NC1CCl.O=C=O; Ea = 257 ± 4 kJ/mol, ΔE = 104 ± 4 kJ/mol
3. Cc1cccnc1CCl.O=C=O; Ea = 312 ± 4 kJ/mol, ΔE = -25 ± 4 kJ/mol
4. O.O=C=Cc1cccnc1CCl; Ea = 344 ± 4 kJ/mol, ΔE = 146 ± 4 kJ/mol
5. O=C1C[C@H]2C=CC=N[C@]2(CCl)O1; Ea = 361 ± 4 kJ/mol, ΔE = 135 ± 4 kJ/mol
6. O[C@H]1C=C2C=CC=N[C@]2(CCl)O1; Ea = 427 ± 4 kJ/mol, ΔE = 186 ± 4 kJ/mol

Reactions of CC(C)(C)c1cccnc1CCl
1. CC(C)(C)[C@]12[C@@H]3[C@H]1C=N[C@@]32CCl; Ea = 359 ± 4 kJ/mol, ΔE = 232 ± 4 kJ/mol
2. C.CC(C)=c1cccn/c1=C\Cl; Ea = 364 ± 4 kJ/mol, ΔE = 163 ± 4 kJ/mol

Reactions of NCc1ccccn1
1. C1=CNC2(C=C1)CN2; Ea = 265 ± 9 kJ/mol, ΔE = 166 ± 2 kJ/mol
2. N/C=C1\C=CC=CN1; Ea = 297 ± 2 kJ/mol, ΔE = 95 ± 2 kJ/mol
3. C1=CC2(CN2)N=CC1; Ea = 359 ± 3 kJ/mol, ΔE = 166 ± 2 kJ/mol

Reactions of COCc1ncccc1CO
1. C=C1N=CC=CC1CO.C=O; Ea = 282 ± 3 kJ/mol, ΔE = 161 ± 3 kJ/mol
2. C=c1nccc/c1=C/O.CO; Ea = 313 ± 3 kJ/mol, ΔE = 138 ± 3 kJ/mol
3. C.O=Cc1ncccc1CO; Ea = 374 ± 9 kJ/mol, ΔE = -21 ± 3 kJ/mol
4. C=O.COCc1ccccn1; Ea = 383 ± 3 kJ/mol, ΔE = 78 ± 3 kJ/mol

Reactions of CSc1cccnc1-c1ccc(C(F)(F)F)cc1
1. C[C@H]1C=C(C(F)(F)F)C=C[C@@]12SC1=CC=CN=C12; Ea = 342 ± 10 kJ/mol, ΔE = 124 ± 5 kJ/mol

Reactions of CC(=O)c1cccnc1C(=O)N=[N+]=[N-]
1. CC(=O)c1cccnc1N=C=O.N#N; Ea = 121 ± 4 kJ/mol, ΔE = -262 ± 4 kJ/mol
2. CC(=O)C1(N=[N+]=[N-])C=CC=NC1=C=O; Ea = 200 ± 4 kJ/mol, ΔE = 187 ± 4 kJ/mol